Calculated start, saddle point and product (gas phase, electronic energies; ±0.6 kcal/mol)

CC[C@@H](N=C=N)[C@@H](N)F → CCC(C=N)N=C=N.F (loss of hydrogen fluoride)

19
reactant, positions in Å
C 1.57 -1.63 -0.51
C 0.14 -1.22 -0.21
C -0.13 0.26 -0.48
N -1.51 0.64 -0.22
C -2.42 -0.10 0.11
N -3.43 -0.77 0.29
C 0.77 1.19 0.32
N 0.43 2.53 0.11
F 0.67 0.81 1.68
H 2.28 -1.17 0.18
H 1.86 -1.35 -1.53
H 1.68 -2.71 -0.42
H -0.10 -1.43 0.83
H -0.55 -1.80 -0.82
H 0.07 0.48 -1.53
H -3.68 -0.97 1.25
H 1.81 1.02 0.05
H 1.01 3.16 0.65
H -0.55 2.70 0.30

19
transition state, 41.8 kcal/mol above the reactant
C 1.53 -1.56 -0.17
C 0.10 -1.10 0.08
C -0.24 0.23 -0.60
N -1.59 0.68 -0.29
C -2.60 -0.00 -0.43
N -3.66 -0.54 -0.68
C 0.72 1.25 -0.13
N 0.35 2.27 0.56
F 2.26 1.10 1.54
H 2.23 -0.90 0.36
H 1.77 -1.57 -1.23
H 1.67 -2.57 0.21
H -0.07 -0.98 1.15
H -0.61 -1.84 -0.30
H -0.12 0.12 -1.68
H -4.09 -1.13 0.03
H 1.78 1.16 -0.33
H 1.12 2.63 1.13
H -0.62 2.36 0.81

19
product, 5.6 kcal/mol relative to the reactant
C 1.37 -1.86 -0.34
C -0.00 -1.29 -0.02
C -0.23 0.13 -0.55
N -1.57 0.61 -0.30
C -2.59 -0.04 -0.45
N -3.68 -0.54 -0.72
C 0.75 1.10 0.05
N 0.45 2.11 0.76
F 2.48 3.45 1.75
H 2.17 -1.31 0.16
H 1.56 -1.83 -1.41
H 1.44 -2.89 -0.01
H -0.17 -1.28 1.06
H -0.77 -1.93 -0.45
H -0.05 0.12 -1.63
H -4.15 -1.08 -0.00
H 1.80 0.91 -0.13
H 1.69 3.03 1.42
H -0.57 2.19 0.85

Bond lengths, start to saddle to product (Å; atoms in order): C7–F9 1.41, 2.27, 3.37; N8–H18 1.01, 1.02, 1.68; F9–H18 2.59, 1.95, 0.95